Reactions found by calculation (gas phase, no zero-point energy; products apart; closed-shell steps only; ±3 kJ/mol)

C[C@@H:1](C=[O:2])[O:3][C@@H:4](C)ON → C/[CH:1]=C/[OH:2].C[C:4](ON)=[O:3] (fragmentation): broken C1–O3, C4–H5; formed O2–H5; barrier 237 kJ/mol, reaction energy -12 kJ/mol

C[C@H:1](C=O)[O:2][C@H:3](C)[O:4]N → C[CH:1](C=O)[O:4]N.C[CH:3]=[O:2] (loss of acetaldehyde): broken C1–O2, C3–O4; formed C1–O4; barrier 267 kJ/mol, reaction energy 52 kJ/mol

C[C@H](ON)O[C@H:1](C)C=[O:2] → CC(ON)O/[C:1](C)=C/[OH:2] ([1,3] hydrogen shift): broken C1–H3; formed O2–H3; barrier 312 kJ/mol, reaction energy 36 kJ/mol

C[C@@H](O[C@H:1](C)[CH:2]=O)O[NH2:3] → CC(O[CH2:1]C)O[NH:3][CH:2]=O (rearrangement): broken C1–C2, N3–H4; formed C1–H4, C2–N3; barrier 331 kJ/mol, reaction energy -35 kJ/mol

CC1=N[C:1](C)(C)[C:2](=O)[N:3]1C → C/C(N=[C:1](C)C)=[N:3]\C.[O+]#[C-:2] (retro-[4+1] cycloaddition): broken C1–C2, C2–N3; barrier 263 kJ/mol, reaction energy 171 kJ/mol

CN1C(=O)C(C)(C)[N:2]=C1[CH3:1] → CN1C(=O)C(C)(C)[NH:2]C1=[CH2:1] ([1,3] hydrogen shift): broken C1–H3; formed N2–H3; barrier 301 kJ/mol, reaction energy 40 kJ/mol

CC1=NC(C)(C)C(=[O:1])[N:2]1[CH3:3] → CC1=NC(C)(C)C([O:1][CH3:3])=[N:2]1 ([1,3] shift of a group): broken N2–C3; formed O1–C3; barrier 328 kJ/mol, reaction energy 81 kJ/mol

CN1C([CH3:1])=NC(C)(C)C1=[O:2] → C[N+]1=C([OH:2])C(C)(C)[N-]C1=[CH2:1] ([1,5] hydrogen shift): broken C1–H3; formed O2–H3; barrier 461 kJ/mol, reaction energy 273 kJ/mol